Computed reactions, easiest found (gas phase, electronic energies; relative to separate molecules; products apart, ions in contact; closed-shell steps only)

reactant: BSCCC=C.C[C@H]1S[C@@H]1N=O
product: BSC/C=C\CN(O)[C@H]1S[C@@H]1C
barrier: 32 ± 1 kcal/mol
reaction energy: -24 ± 1 kcal/mol

reactant: BSCCC=C.C[C@H]1S[C@@H]1N=O
product: BSCC[C@@H](C)O/N=C1\S[C@@H]1C
barrier: 34 ± 1 kcal/mol
reaction energy: -29 ± 1 kcal/mol

reactant: BSCCC=C.C[C@H]1S[C@@H]1N=O
product: BSCC[C@@H](C[C@H]1S[C@@H]1C)N=O
barrier: 47 ± 1 kcal/mol
reaction energy: -25 ± 1 kcal/mol

---

reactant: CON1NC(=O)O1.N=C1CCN1S
product: CON1NC(O)(SN2CCC2=N)O1
barrier: 41 ± 1 kcal/mol
reaction energy: 0 ± 1 kcal/mol

reactant: CON1NC(=O)O1.N=C1CCN1S
product: CON1NC(O)(NC2=CCN2S)O1
barrier: 43 ± 1 kcal/mol
reaction energy: 19 ± 1 kcal/mol

---

reactant: OC[N+]#Cc1ccc(C(F)(F)F)cc1
product: C=O.[NH+]#Cc1ccc(C(F)(F)F)cc1
barrier: 20 ± 1 kcal/mol
reaction energy: 3 ± 1 kcal/mol

reactant: OC[N+]#Cc1ccc(C(F)(F)F)cc1
product: OC=[N+]=C=C1C=CC(C(F)(F)F)=CC1
barrier: 75 ± 1 kcal/mol
reaction energy: 36 ± 1 kcal/mol

---

reactant: CC(C)NC1=COO1
product: CC(C)NC(=O)C=O
barrier: 10 ± 2 kcal/mol
reaction energy: -104 ± 1 kcal/mol

reactant: CC(C)NC1=COO1
product: CC(C)[NH+]1[C-]=C1OO
barrier: 76 ± 1 kcal/mol
reaction energy: 56 ± 1 kcal/mol

---

reactant: C[C@]1(S)S[C@H]1CCl
product: CC(=S)C(S)CCl
barrier: 31 ± 1 kcal/mol
reaction energy: -1 ± 1 kcal/mol

reactant: C[C@]1(S)S[C@H]1CCl
product: C/C(S)=C(\S)CCl
barrier: 47 ± 1 kcal/mol
reaction energy: 1 ± 1 kcal/mol

reactant: C[C@]1(S)S[C@H]1CCl
product: C=C(S)C(S)CCl
barrier: 55 ± 1 kcal/mol
reaction energy: 6 ± 1 kcal/mol

reactant: C[C@]1(S)S[C@H]1CCl
product: C=CSC(C)=S.Cl
barrier: 56 ± 1 kcal/mol
reaction energy: 13 ± 1 kcal/mol

reactant: C[C@]1(S)S[C@H]1CCl
product: C/C(S)=C/CSCl
barrier: 61 ± 1 kcal/mol
reaction energy: 4 ± 1 kcal/mol

reactant: C[C@]1(S)S[C@H]1CCl
product: CC(S)(S)/C=C/Cl
barrier: 63 ± 1 kcal/mol
reaction energy: 7 ± 1 kcal/mol

---

reactant: N[C@H]1N[C@]12CO[C@H](F)O2
product: N=CC(=N)COC(O)F
barrier: 28 ± 1 kcal/mol
reaction energy: -10 ± 1 kcal/mol

reactant: N[C@H]1N[C@]12CO[C@H](F)O2
product: F[C@H]1OC[C@@]2(C=N2)O1.N
barrier: 50 ± 1 kcal/mol
reaction energy: 23 ± 1 kcal/mol

reactant: N[C@H]1N[C@]12CO[C@H](F)O2
product: C=C=O.N=CN.O=CF
barrier: 57 ± 1 kcal/mol
reaction energy: 7 ± 1 kcal/mol

reactant: N[C@H]1N[C@]12CO[C@H](F)O2
product: NC(N)C1=COC(F)O1
barrier: 69 ± 1 kcal/mol
reaction energy: -10 ± 1 kcal/mol

reactant: N[C@H]1N[C@]12CO[C@H](F)O2
product: N[C@H]1N[C@@]1(CF)OC=O
barrier: 83 ± 1 kcal/mol
reaction energy: -2 ± 1 kcal/mol

---

reactant: CC#CON(/C=N/N)CN
product: CC(=C=O)N(/C=N/N)CN
barrier: 13 ± 2 kcal/mol
reaction energy: -64 ± 1 kcal/mol

reactant: CC#CON(/C=N/N)CN
product: CC#CON(/[C-]=N/[NH3+])CN
barrier: 57 ± 1 kcal/mol
reaction energy: 47 ± 1 kcal/mol

---

reactant: CC1(C#CN=S)CNSN1
product: C[C@]12NSN[C@H]1[C@@H]2C#[N+][S-]
barrier: 37 ± 2 kcal/mol
reaction energy: -28 ± 2 kcal/mol

reactant: CC1(C#CN=S)CNSN1
product: CC1(C#CN=[SH+])CNS[N-]1
barrier: 38 ± 2 kcal/mol
reaction energy: 10 ± 2 kcal/mol

reactant: CC1(C#CN=S)CNSN1
product: CC1(C(=S)C#N)CNSN1
barrier: 49 ± 2 kcal/mol
reaction energy: -60 ± 2 kcal/mol

reactant: CC1(C#CN=S)CNSN1
product: C[C@]12NSN[C@H]1C2=C=NS
barrier: 50 ± 2 kcal/mol
reaction energy: -9 ± 2 kcal/mol

reactant: CC1(C#CN=S)CNSN1
product: SN=C=C1CC12CNSN2
barrier: 58 ± 2 kcal/mol
reaction energy: -6 ± 2 kcal/mol

---

reactant: CNC(F)(Br)CB(C)S
product: C/[NH+]=C(\F)CB(C)S.[Br-]
barrier: 14 ± 1 kcal/mol
reaction energy: -1 ± 1 kcal/mol

reactant: CNC(F)(Br)CB(C)S
product: CN/C(Br)=C\B(C)S.F
barrier: 45 ± 1 kcal/mol
reaction energy: 13 ± 1 kcal/mol

reactant: CNC(F)(Br)CB(C)S
product: C/N=C(/Br)CB(C)S.F
barrier: 45 ± 1 kcal/mol
reaction energy: 12 ± 1 kcal/mol

---

reactant: CNC1=NOCOC1
product: C/N=C1\COCON1
barrier: 50 ± 1 kcal/mol
reaction energy: 8 ± 1 kcal/mol

reactant: CNC1=NOCOC1
product: C=C(N=O)NC.C=O
barrier: 55 ± 1 kcal/mol
reaction energy: 35 ± 1 kcal/mol

reactant: CNC1=NOCOC1
product: C=C(NC)NOC=O
barrier: 82 ± 1 kcal/mol
reaction energy: -4 ± 1 kcal/mol

reactant: CNC1=NOCOC1
product: CN/C(=C/OC)N=O
barrier: 101 ± 2 kcal/mol
reaction energy: 30 ± 2 kcal/mol

---

reactant: CCCC(=O)C(F)(Br)CC
product: Br.C/C=C(\F)C(=O)CCC
barrier: 54 ± 1 kcal/mol
reaction energy: 18 ± 1 kcal/mol

reactant: CCCC(=O)C(F)(Br)CC
product: C=C.C=C(O)C(F)(Br)CC
barrier: 60 ± 1 kcal/mol
reaction energy: 38 ± 1 kcal/mol

reactant: CCCC(=O)C(F)(Br)CC
product: C=C.CCC/C(O)=C(/F)Br
barrier: 70 ± 1 kcal/mol
reaction energy: 45 ± 1 kcal/mol

reactant: CCCC(=O)C(F)(Br)CC
product: CCCC(=O)C(C)(F)CBr
barrier: 75 ± 1 kcal/mol
reaction energy: -2 ± 1 kcal/mol

reactant: CCCC(=O)C(F)(Br)CC
product: CC/C=C(\O)C(F)(Br)CC
barrier: 75 ± 1 kcal/mol
reaction energy: 10 ± 1 kcal/mol

---

reactant: C[C@H](O)[C@@]1(N)CCCC1(C)C
product: C.CC1=CCC[C@]1(N)[C@H](C)O
barrier: 85 ± 2 kcal/mol
reaction energy: 12 ± 1 kcal/mol

reactant: C[C@H](O)[C@@]1(N)CCCC1(C)C
product: CC1(C)CCCC1N.CC=O
barrier: 94 ± 1 kcal/mol
reaction energy: 14 ± 1 kcal/mol